Calculated reactions, lowest barriers found (gas phase, electronic energies; reactants and products apart; closed-shell steps only)

{
  "reactant": "CCC(CC)=C(C)N",
  "reactions_kj_mol": [
    {
      "product": "C/C=C(/CC)C(C)=N.[H][H]",
      "reaction_energy": 126,
      "barrier": 280,
      "error": 2,
      "type": "loss of hydrogen"
    },
    {
      "product": "C.C=C(CC)C(C)=N",
      "reaction_energy": 56,
      "barrier": 287,
      "error": 2,
      "type": "loss of methane"
    },
    {
      "product": "CCC(CC)C(C)=N",
      "reaction_energy": -13,
      "barrier": 313,
      "error": 2
    },
    {
      "product": "[CH2-]C([NH3+])=C(CC)CC",
      "reaction_energy": 274,
      "barrier": 315,
      "error": 2,
      "type": "[1,3] hydrogen shift"
    }
  ]
}

{
  "reactant": "FC1(F)CCNC1",
  "reactions_kj_mol": [
    {
      "product": "F.FC1=CNCC1",
      "reaction_energy": 96,
      "barrier": 283,
      "error": 2,
      "type": "loss of hydrogen fluoride"
    },
    {
      "product": "FC1(F)[CH-]C[NH2+]C1",
      "reaction_energy": 257,
      "barrier": 291,
      "error": 2,
      "type": "hydrogen shift"
    },
    {
      "product": "F.FC1=CCNC1",
      "reaction_energy": 102,
      "barrier": 295,
      "error": 2,
      "type": "loss of hydrogen fluoride"
    },
    {
      "product": "C=NCC(C)(F)F",
      "reaction_energy": 36,
      "barrier": 344,
      "error": 9
    },
    {
      "product": "F[C@H]1CNC[C@H]1F",
      "reaction_energy": 50,
      "barrier": 399,
      "error": 2
    },
    {
      "product": "FC1(F)CC=NC1.[H][H]",
      "reaction_energy": 113,
      "barrier": 440,
      "error": 2,
      "type": "loss of hydrogen"
    }
  ]
}

{
  "reactant": "C=C(N)SN.C[C@H]1O[C@H]1Cl",
  "reactions_kj_mol": [
    {
      "product": "C=C(N[C@@H](Cl)[C@@H](C)O)SN",
      "reaction_energy": -138,
      "barrier": 211,
      "error": 3
    },
    {
      "product": "C=C(N)SN[C@@H](Cl)[C@@H](C)O",
      "reaction_energy": -147,
      "barrier": 225,
      "error": 3
    }
  ]
}